Calculated start, saddle point and product (gas phase, no zero-point energy; from a machine-learned potential, ±0.03 eV)

CSCCN1C=C1 → C1=NC1.C=CSC

16
reactant, positions in Å
C -1.53 -1.62 -1.22
S -0.15 -1.62 -0.06
C 0.75 -0.17 -0.67
C 0.10 1.16 -0.35
N 0.15 1.64 1.05
C 0.31 0.59 2.10
C 1.38 1.24 1.82
H -1.17 -1.74 -2.24
H -2.16 -2.47 -0.97
H -2.12 -0.71 -1.14
H 0.85 -0.28 -1.75
H 1.75 -0.24 -0.24
H 0.58 1.94 -0.95
H -0.95 1.15 -0.63
H -0.29 -0.10 2.65
H 2.39 1.56 1.94

16
transition state, 1.17 eV above the reactant
C -1.41 -1.76 -1.31
S 0.04 -1.62 -0.25
C 0.70 -0.04 -0.70
C -0.12 1.13 -0.46
N 0.32 1.71 1.01
C 0.24 0.86 2.05
C 1.50 0.82 1.53
H -1.11 -1.78 -2.36
H -1.90 -2.69 -1.05
H -2.11 -0.94 -1.15
H 1.42 -0.02 -1.50
H 1.52 0.07 0.46
H 0.09 1.96 -1.12
H -1.18 0.96 -0.35
H -0.53 0.43 2.67
H 2.44 1.23 1.86

16
product, -0.90 eV relative to the reactant
C -1.80 -1.05 -0.38
S -0.19 -1.80 -0.62
C 0.63 -0.56 -1.53
C 0.18 0.66 -1.84
N -0.06 1.24 1.53
C 0.42 0.19 2.03
C 1.47 1.07 1.57
H -2.28 -0.87 -1.35
H -2.39 -1.77 0.18
H -1.72 -0.13 0.18
H 1.62 -0.88 -1.84
H 1.94 0.90 0.62
H 0.80 1.33 -2.41
H -0.79 1.02 -1.54
H 0.08 -0.73 2.47
H 2.00 1.70 2.27

Changing bonds at start, saddle and product (Å; atoms numbered as listed): C3-H12 1.09, 1.43, 2.91; C4-N5 1.48, 1.64, 3.43; C7-H12 2.56, 1.31, 1.08


C=C/C(C)=C(\N)CN(C)C → C=CC(C)=C=N.[CH2-][NH+](C)C

26
reactant, positions in Å
C 0.36 2.34 -2.59
C -0.31 2.49 -1.44
C -0.42 1.57 -0.30
C -0.64 2.27 1.01
C -0.39 0.22 -0.44
N -0.22 -0.42 -1.65
C -0.59 -0.74 0.71
N 0.11 -2.00 0.51
C 1.55 -1.80 0.58
C -0.32 -2.97 1.50
H 0.96 1.46 -2.81
H 0.36 3.13 -3.33
H -0.82 3.44 -1.29
H -1.52 2.91 0.95
H -0.80 1.59 1.85
H 0.21 2.92 1.26
H -0.49 -1.39 -1.63
H -0.53 0.09 -2.47
H -1.66 -0.97 0.79
H -0.29 -0.28 1.66
H 2.05 -2.75 0.40
H 1.86 -1.09 -0.18
H 1.86 -1.43 1.57
H -1.39 -3.13 1.43
H -0.09 -2.64 2.53
H 0.19 -3.92 1.32

26
transition state, 3.56 eV above the reactant
C 0.33 2.23 -3.23
C -0.07 2.64 -2.02
C -0.52 1.80 -0.89
C -0.96 2.49 0.37
C -0.52 0.50 -1.07
N -0.41 -0.65 -1.54
C -0.52 -0.60 1.62
N 0.21 -1.75 0.99
C 1.66 -1.57 1.11
C -0.19 -3.11 1.44
H 0.37 1.19 -3.50
H 0.65 2.95 -3.97
H -0.08 3.70 -1.80
H -1.93 2.96 0.23
H -1.02 1.75 1.17
H -0.25 3.27 0.64
H 0.00 -1.67 -0.02
H -1.24 -0.96 -2.03
H -1.56 -0.93 1.73
H -0.09 -0.51 2.63
H 2.18 -2.36 0.56
H 1.91 -0.59 0.70
H 1.93 -1.60 2.16
H -1.26 -3.20 1.31
H 0.06 -3.20 2.49
H 0.33 -3.87 0.85

26
product, 3.48 eV relative to the reactant
C 0.61 1.94 -3.41
C 0.27 2.43 -2.21
C -0.41 1.71 -1.12
C -0.67 2.41 0.19
C -0.80 0.47 -1.30
N -1.03 -0.74 -1.48
C -0.93 -0.75 1.94
N 0.03 -1.62 1.15
C 1.39 -1.04 1.22
C 0.07 -3.06 1.50
H 0.39 0.92 -3.69
H 1.12 2.56 -4.13
H 0.51 3.46 -1.97
H -1.41 3.19 0.06
H -1.00 1.69 0.94
H 0.26 2.88 0.54
H -0.27 -1.54 0.18
H -1.95 -0.94 -1.86
H -1.89 -1.29 1.87
H -0.59 -0.86 2.98
H 2.08 -1.63 0.62
H 1.33 -0.02 0.86
H 1.70 -1.04 2.26
H -0.93 -3.46 1.40
H 0.38 -3.14 2.54
H 0.76 -3.60 0.86

Changing bonds at start, saddle and product (Å; atoms numbered as listed): C5-C7 1.51, 2.90, 3.47; N6-H17 1.01, 1.87, 2.00; N8-H17 2.30, 1.03, 1.02